Computed barriers for different R in [R]CCl with acetaldehyde enolate (hydrogen transfer between molecules) (gas phase, no zero-point energy; relative to the pair in contact; lowest routes found; ±0.6 kcal/mol)

R = methoxycarbonyl: C=C[O-].COC(=O)CCl → C=CO.CO/C([O-])=C/Cl

barrier, kcal/mol
C=C[O-].CS(=O)(=O)CCl → C=CO.CS(=O)([O-])=CCl: 10
C=C[O-].N#Cc1ccc(CCl)cc1 → C=CO.N#Cc1ccc([CH-]Cl)cc1: 10
C=C[O-].N#CCCl → C=CO.N#C[CH-]Cl: 5
C=C[O-].O=CCCl → C=CO.[O-]/C=C/Cl: 4
C=C[O-].COC(=O)CCl → C=CO.CO/C([O-])=C/Cl: 6